Computed reactions, easiest found (gas phase, electronic energies; reactants and products apart; closed-shell steps only; from a machine-learned potential)

reaction, reaction energy, barrier (eV)
C/C=C/C(C=O)(CO)NN>>C=O.CC/C=C(\C=O)NN,0.64 ± 0.03,2.03 ± 0.03
C/C=C/C(C=O)(CO)NN>>C=C[C@@H]1[C@H](O)[C@]1(CO)NN,0.70 ± 0.03,2.25 ± 0.03
C/C=C/C(C=O)(CO)NN>>C/C=C/C(CO)=N\N.[CH]O,3.06 ± 0.03,2.86 ± 0.03
CCN1C=C=NCP1N>>C#CN=C.CC/N=P/N,1.05 ± 0.03,1.75 ± 0.03
CCN1C=C=NCP1N>>CCN(C=C=NC)P=N,-0.35 ± 0.03,1.96 ± 0.03
CCN1C=C=NCP1N>>C=C.NP1CN=CC=N1,-0.29 ± 0.03,2.44 ± 0.03
C/C=N/CC=O.CC(Br)C1=CS1>>C=CN(CC=O)[C@@]1([C@@H](C)Br)CS1,-1.97 ± 0.04,0.94 ± 0.04
O=C(C#CCCl)N1CCCO1>>O=CCC/N=C(\O)C#CCCl,-1.16 ± 0.03,2.41 ± 0.04
O=C(C#CCCl)N1CCCO1>>OC(=C=C=CCl)N1CCCO1,0.97 ± 0.03,2.46 ± 0.03
O=C(C#CCCl)N1CCCO1>>O=[N+]1CCCC(CCl)=C=C1[O-],1.10 ± 0.09,2.92 ± 0.03